Computed reactions, easiest found (gas phase, electronic energies; products apart; closed-shell steps only)

From C=CC(C=S)(CF)C(=S)CF

| product | reaction energy (kcal/mol) | barrier (kcal/mol) |
|---|---|---|
| C=C[C@@]1(CF)/C(=C/F)S[C@@H]1S | -5.8 ± 0.8 | 42.0 ± 0.8 |
| FCC(=S)[C@]1(CF)[C@@H]2CS[C@@H]21 | 0.5 ± 0.8 | 51.1 ± 2.1 |
| FCC(=S)C/C=C(/C=S)CF | -11.3 ± 0.8 | 52.8 ± 0.8 |
| C#C.FC/C(S)=C(/C=S)CF | 32.6 ± 0.8 | 55.8 ± 0.8 |
| C=CC(C=S)(CF)/C(S)=C\F | 0.3 ± 0.8 | 56.9 ± 0.8 |
| F/C=C1\SCCC1(C=S)CF | -24.7 ± 0.8 | 59.3 ± 0.8 |
| C#C.FCC(=S)/C(=C\S)CF | 29.0 ± 0.8 | 59.6 ± 0.8 |
| F/C=C1/SCCC1(C=S)CF | -23.1 ± 0.8 | 61.2 ± 0.8 |


From C=C(C=O)C(O)(Cl)Br

| product | reaction energy (kcal/mol) | barrier (kcal/mol) |
|---|---|---|
| C=C(C(=O)Br)C(O)Cl | -10.5 ± 0.6 | 26.0 ± 0.6 |
| Br.C=C(C=O)C(=O)Cl | 1.0 ± 0.6 | 32.4 ± 0.6 |
| O=C/C(CCl)=C(\O)Br | -10.9 ± 0.6 | 34.2 ± 0.6 |
| C=C(C=O)C(=O)Br.Cl | -0.1 ± 0.6 | 35.9 ± 0.6 |
| C=C=CO.O=C(Cl)Br | 33.4 ± 0.6 | 49.5 ± 0.6 |


From CN1CCCC(CO)C1

| product | reaction energy (kcal/mol) | barrier (kcal/mol) |
|---|---|---|
| C=C1CCCN(C)C1.O | 11.3 ± 0.6 | 73.7 ± 0.6 |
| C[NH+]1C[CH-]CC(CO)C1 | 68.7 ± 0.6 | 73.9 ± 0.6 |
| C=O.CN1CCCCC1 | 19.8 ± 0.6 | 93.0 ± 0.7 |
| CN1C=CCCC1.CO | 22.3 ± 0.6 | 93.2 ± 2.1 |


From C=C(C)[SiH]1CSC(O)=C=C1C

| product | reaction energy (kcal/mol) | barrier (kcal/mol) |
|---|---|---|
| C=C(C)[SiH]1CSC(=O)C=C1C | -39.9 ± 0.8 | 26.0 ± 0.8 |
| C=C(C)[SiH](CS)C(C)=C=C=O | 2.4 ± 0.8 | 45.2 ± 0.8 |
| C=[SiH]C(=C)C.CC#CC(O)=S | 45.5 ± 0.8 | 48.1 ± 0.8 |
| C=C(C)[SiH](CS)C(=C)C#CO | 18.4 ± 0.8 | 54.3 ± 0.8 |